[1,3] shift of a group: 9 computed examples (electronic energies, gas phase; closed-shell steps only)

barrier, reaction energy in kcal/mol
CO/C=C/C(N)F → COC(N)/C=C/F: 77 ± 1, 8 ± 1
CN1C(=O)COP1O → C/N=C1/COP(O)O1: 81 ± 1, 10 ± 1
N[SiH2]O/C(Cl)=C(/F)Cl → N[SiH2]C(F)(Cl)C(=O)Cl: 43 ± 1, 7 ± 1
CC1=CCC(C)(O)O1 → CC(=O)[C@@H]1C[C@@]1(C)O: 52 ± 1, 14 ± 1
CC#CC1=C(ON)SNSC1 → CC#CC1(N)CSNSC1=O: 24 ± 2, -49 ± 1
C=C(C)C(O)COCC → CCOC/C=C(/C)CO: 77 ± 1, 5 ± 1
CC1=C(C=O)OCC1 → CC1(C(=O)C=O)CC1: 59 ± 1, 9 ± 1
C/C(N)=C(/C)C1(Br)CC1 → CC(=C1CC1)C(C)(N)Br: 22 ± 1, 8 ± 1
N[C@@H]1C[C@](F)(Cl)CC1=C=O → NC(=O)C1=CCC(F)(Cl)C1: 43 ± 1, -26 ± 1